Lowest calculated barriers found (gas phase, electronic energies; products apart; ±0.6 kcal/mol)

reactant: CN1C=C([SiH3])CC1(C)N
product: C/N=C/C([SiH3])CC(C)=N
barrier: 43.7 kcal/mol
reaction energy: 9.3 kcal/mol

reactant: CN1C=C([SiH3])CC1(C)N
product: CN/C=C(/[SiH3])CC(C)=N
barrier: 57.7 kcal/mol
reaction energy: 7.0 kcal/mol

reactant: CN1C=C([SiH3])CC1(C)N
product: Cc1cc([SiH3])cn1C.N
barrier: 63.2 kcal/mol
reaction energy: -4.6 kcal/mol

reactant: CN1C=C([SiH3])CC1(C)N
product: CN1C=C[C@H]([SiH3])[C@@]1(C)N
barrier: 75.5 kcal/mol
reaction energy: 5.4 kcal/mol